[3+2] cycloaddition, calculated reaction energy and barrier (gas phase, no zero-point energy; relative to separate molecules; machine-learned potential, ±0.8 kcal/mol)

reaction energy, barrier in kcal/mol
O=C(Cc1cccs1)OO.O=[O+][O-] | O=C(C[C@@]12OOO[C@@H]1C=CS2)OO | -39.5 | 6.4
C=[N+](C)[O-].N#CCC(=O)OO | CN1COC(CC#N)(OO)O1 | -12.9 | 9.1
C=[N+](C)[O-].N#CCC(=O)OO | CN1CN=C(CC(=O)OO)O1 | -27.4 | 9.5
C=P(C)(C)C.O=C(C[N+](=O)[O-])OO | CP1(C)(C)CON(CC(=O)OO)O1 | -26.6 | 11.7
C#[N+][O-].O=CCC(=O)OO | O=CCC1(OO)OC=NO1 | -26.1 | 23.4
C/C(F)=C1/NO1.N=C(O)P | CC1(F)NC(O)(P)[NH+]2O[C-]21 | 9.1 | 33.7